Addition, calculated reaction energy (gas phase, electronic energies; relative to separate molecules; closed-shell steps only; from a machine-learned potential, ±4 kJ/mol)

reaction energy in kJ/mol
CC(C)=NC=N.O=CC1=C(S)C1 → CC(C)(/N=C\N)C1C(S)=C1C=O: -107
C=C(N)OCC.CC(C)([SiH3])P → CCOC(N)C[SiH2]C(C)(C)P: -107
C=C(O)SC=O.PCC(P)=S → O=CSC(=O)CC(P)(S)CP: -120
CC(C)=NC=N.O=CC1=C(S)C1 → CC(C)(NC=N)C1(C=O)C=C1S: -114
CC(=S)CCF.OC1=NCC=C1 → OC1=NCCC1CC(=S)CCF: -78
C=C1NC1OC.OCC1CC=N1 → CO[C@@H]1N[C@@H]1C[C@@H]1CC(CO)=N1: -171
CS/C(S)=N\Cl.NC1=CC=NC1 → CS[C@@](S)(NCl)[C@H]1C=NCC1=N: -44
C/C=C/C(F)=S.C=CC(=C)SN → C=CC(=C)SNC(F)(S)/C=C/C: -47
O=c1son(Cl)c1=S.[SiH3][C@@H]1[C@H]2O[C@@H]12 → OC1=C(S[SiH2][C@H]2[C@@H]3O[C@@H]32)N(Cl)OS1: -148
COC=C=NN.N=CC(=O)SN → COC/C(=N/N)NSC(=O)C=N: -161
C/C(=C/Br)NN.C=C1OC1S → C=C1O[C@@H]1S[C@H](Br)[C@H](C)NN: -80
BrC1CC=CC1.C=C/N=C/O → O/C=N/CC[C@@H]1C=C[C@@H](Br)C1: -96
CN(N)[SiH3].NC(F)OC=O → CN([SiH3])N[C@@H](O)O[C@@H](N)F: -24
C/C=C\C(=O)F.C/N=C(\Cl)NN → C/C=C\C(O)(F)N(C)/C(Cl)=N\N: 17
CCC(=S)CCl.NOC1=C(S)C1 → CC[C@@H](CCl)S[C@]1(ON)CC1=S: -158